Computed barriers and reaction energies (gas phase, no zero-point energy; reactants and products apart; closed-shell steps only; machine-learned potential)

reactant: C/[N:1]=C1/C(S)[CH2:2]1.C=CC[CH:3]=[CH2:4]
product: C=CC[C@@H:3]([N:1](C)C1=[CH:2][C@@H]1S)[CH3:4]
bonds: broken C2–H5; formed N1–C3, H5–C4
barrier: 49.8 ± 0.8 kcal/mol
reaction energy: -10.8 ± 0.8 kcal/mol

---

reactant: [S-]/C=[P:3](=[O+]/C1CC1)\[CH2:2][F:1]
product: S=C[P:3](OC1CC1)([F:1])=[CH2:2]
bonds: broken F1–C2; formed F1–P3
barrier: 57.0 ± 0.7 kcal/mol
reaction energy: -11.3 ± 0.6 kcal/mol

reactant: FC/[P:1](=[CH:2]\[S-])=[O+:3]/C1CC1
product: C1CC1[OH:3].FC[P:1]=[C:2]=S
bonds: broken P1–O3, C2–H4; formed O3–H4
barrier: 69.2 ± 2.1 kcal/mol
reaction energy: 27.4 ± 0.6 kcal/mol

reactant: FC/P(=C\[S-])=[O+]/[CH:1]1[CH2:2][CH2:3]1
product: FC/P(=C\[S-])=[O+]/[C:1](=[CH2:2])[CH3:3]
bonds: broken C1–H4, C2–C3; formed C3–H4
barrier: 70.7 ± 2.1 kcal/mol
reaction energy: -12.2 ± 0.6 kcal/mol

---

reactant: O=[C:1]=C1CC1C=[S:2]
product: [O-][C:1]1=C2CC2C=[S+:2]1
bonds: formed C1–S2
barrier: 14.1 ± 0.5 kcal/mol
reaction energy: 11.8 ± 0.5 kcal/mol

reactant: O=C=[C:1]1[CH2:2][CH:3]1C=[S:4]
product: O=C=[C:1]=[CH:2]/[CH:3]=C\[SH:4]
bonds: broken C1–C3, C2–H5; formed S4–H5
barrier: 40.7 ± 2.1 kcal/mol
reaction energy: -7.8 ± 0.5 kcal/mol

reactant: O=[C:1]=[C:2]1C[CH:3]1C=[S:4]
product: O=[C:1]1[CH:2]2C[C:3]2=C[S:4]1
bonds: broken C3–H5; formed C1–S4, C2–H5
barrier: 51.3 ± 0.5 kcal/mol
reaction energy: -5.1 ± 0.5 kcal/mol

reactant: O=[C:1]=C1C[CH:2]1[CH:3]=[S:4]
product: O=[C:1]1C2=[C:2](C2)[CH2:3][S:4]1
bonds: broken C2–H5; formed C1–S4, C3–H5
barrier: 53.7 ± 0.5 kcal/mol
reaction energy: 8.7 ± 0.5 kcal/mol

reactant: O=[C:1]=C1C([CH:3]=[S:4])[CH2:2]1
product: O=[C:1]1C2=[CH:2]C2[CH2:3][S:4]1
bonds: broken C2–H5; formed C1–S4, C3–H5
barrier: 54.9 ± 0.5 kcal/mol
reaction energy: 2.7 ± 0.5 kcal/mol

reactant: O=C=C1C[CH:1]1C=[S:2]
product: O=C=C1C/[C:1]1=C\[SH:2]
bonds: broken C1–H3; formed S2–H3
barrier: 64.5 ± 0.5 kcal/mol
reaction energy: 10.3 ± 0.5 kcal/mol

---

reactant: C[CH:1](/C=C\[SH:3])[OH:2]
product: C/[CH:1]=C/C=[S:3].[OH2:2]
bonds: broken C1–O2, S3–H4; formed O2–H4
barrier: 27.6 ± 0.4 kcal/mol
reaction energy: 6.5 ± 0.4 kcal/mol

reactant: O[CH:2](/C=C\[SH:3])[CH3:1]
product: O/[CH:2]=C/C=[S:3].[CH4:1]
bonds: broken C1–C2, S3–H4; formed C1–H4
barrier: 59.2 ± 0.4 kcal/mol
reaction energy: 11.3 ± 0.4 kcal/mol

reactant: CC(O)/[CH:1]=C\[SH:2]
product: CC(O)[CH2:1]C=[S:2]
bonds: broken S2–H3; formed C1–H3
barrier: 61.4 ± 0.4 kcal/mol
reaction energy: -0.9 ± 0.4 kcal/mol

reactant: CC([OH:1])/[CH:2]=[CH:3]\S
product: C[C@H]1[O:1][C@@H:2]1[CH2:3]S
bonds: broken O1–H4; formed O1–C2, C3–H4
barrier: 71.6 ± 0.4 kcal/mol
reaction energy: 9.4 ± 0.4 kcal/mol

---

reactant: C/[N:1]=C/[PH2:2]
product: C[NH:1]C=[PH:2]
bonds: broken P2–H3; formed N1–H3
barrier: 41.5 ± 0.3 kcal/mol
reaction energy: -5.8 ± 0.3 kcal/mol

reactant: C/[N:1]=[CH:2]/[PH2:3]
product: C[N:1]1[CH2:2][PH:3]1
bonds: broken P3–H4; formed N1–P3, C2–H4
barrier: 54.7 ± 2.0 kcal/mol
reaction energy: 2.7 ± 0.3 kcal/mol

reactant: P/C=[N:2]/[CH3:1]
product: P[CH-][NH+:2]=[CH2:1]
bonds: broken C1–H3; formed N2–H3
barrier: 72.5 ± 0.3 kcal/mol
reaction energy: 24.8 ± 0.3 kcal/mol

reactant: C(=N\[CH3:1])/[PH2:2]
product: C(N=[CH2:1])=[PH:2].[H:3][H:4]
bonds: broken C1–H3, P2–H4; formed H3–H4
barrier: 74.6 ± 0.3 kcal/mol
reaction energy: 33.4 ± 0.3 kcal/mol

reactant: C/N=[CH:1]/[PH2:2]
product: CN=[C:1]=[PH:2].[H:3][H:4]
bonds: broken C1–H3, P2–H4; formed H3–H4
barrier: 82.3 ± 0.3 kcal/mol
reaction energy: 28.0 ± 0.3 kcal/mol

---

reactant: F[C:2]#[CH:1].OC[BH:3]C1=CS1
product: OC[B:3](C1=CS1)/[CH:1]=[CH:2]/F
bonds: broken B3–H4; formed C1–B3, C2–H4
barrier: -1.8 ± 0.6 kcal/mol
reaction energy: -69.9 ± 0.6 kcal/mol